Easiest reactions found, calculated (gas phase, no zero-point energy; reactants and products apart)

# CC(=N)C1=NC=CC(CN)C1
* CC(=N)C1CC(CN)=CC=N1, barrier 181 ± 3 kJ/mol, reaction energy 12 ± 3 kJ/mol
* CC(=N)[C@]12C[C@H](CC=N1)CN2, barrier 183 ± 3 kJ/mol, reaction energy -25 ± 3 kJ/mol
* CC(=N)C1=CC(CN)CC=N1, barrier 191 ± 3 kJ/mol, reaction energy 7 ± 3 kJ/mol
* C=N.CC(=N)C1=NCC=CC1, barrier 227 ± 3 kJ/mol, reaction energy 103 ± 3 kJ/mol
* CC(=N)C1=N[C@H]2C[C@@H](C1)[C@H]2N, barrier 265 ± 3 kJ/mol, reaction energy 22 ± 3 kJ/mol
* CC(=N)C1=NC[C@H]2NC[C@H]2C1, barrier 295 ± 3 kJ/mol, reaction energy 50 ± 3 kJ/mol
* C=N.CC(=N)C1=NC=CCC1, barrier 428 ± 3 kJ/mol, reaction energy 97 ± 3 kJ/mol

* * *

# C=C=C(Br)PS.CCC(=S)N=S
* C=C1[S+](/N=C(\[S-])CC)C1(Br)PS, barrier -16 ± 9 kJ/mol, reaction energy -105 ± 9 kJ/mol
* CC/C([S-])=N/[S+]1C/C1=C(/Br)PS, barrier -7 ± 9 kJ/mol, reaction energy -101 ± 9 kJ/mol
* CC/C([S-])=N/[S+]1C/C1=C(\Br)PS, barrier -3 ± 9 kJ/mol, reaction energy -118 ± 9 kJ/mol
* C=C=C(Br)P(S)S/C(CC)=N\S, barrier 21 ± 9 kJ/mol, reaction energy -219 ± 9 kJ/mol

* * *

# CC[Si@H]1CC(C(C)=O)=N[C@H]1N
* CC[Si@H]1C=C(C(C)=O)[N-][C@H]1[NH3+], barrier 189 ± 3 kJ/mol, reaction energy 169 ± 3 kJ/mol
* CC[Si-]1CC(C(C)=O)=[NH+]C1N, barrier 309 ± 3 kJ/mol, reaction energy 184 ± 9 kJ/mol
* CC[SiH]1C/C(=C(/C)O)N=C1N, barrier 344 ± 3 kJ/mol, reaction energy -15 ± 3 kJ/mol